Calculated reactions, lowest barriers found (electronic energies, gas phase; reactants and products apart; closed-shell steps only; from a machine-learned potential, ±0.6 kcal/mol)

reactant: CC(=O)C(F)(F)F.P
product: CC(O)(P)C(F)(F)F
reaction energy: -15 kcal/mol
barrier: 41 kcal/mol

reactant: CC(=O)C(F)(F)F.P
product: CC(OP)C(F)(F)F
reaction energy: -21 kcal/mol
barrier: 59 kcal/mol

reactant: CC(=O)C(F)(F)F.P
product: CC(=O)C(F)(F)[PH3]F
reaction energy: +4 kcal/mol
barrier: 73 kcal/mol

reactant: CC(=O)C(F)(F)F.P
product: CC(=O)P.FC(F)F
reaction energy: -3 kcal/mol
barrier: 78 kcal/mol

reactant: CS/C(F)=C(/F)[SiH3]
product: CS[C@]1(F)[SiH2][C@H]1F
reaction energy: +17 kcal/mol
barrier: 67 kcal/mol

reactant: CS/C(F)=C(/F)[SiH3]
product: CSC(F)=C=[SiH2].F
reaction energy: +33 kcal/mol
barrier: 81 kcal/mol

reactant: CS/C(F)=C(/F)[SiH3]
product: CF.FC([SiH3])=C=S
reaction energy: +30 kcal/mol
barrier: 84 kcal/mol

reactant: C=CN(C)C.CSCC=O
product: CS/C=C\OC(C)N(C)C
reaction energy: -8 kcal/mol
barrier: 32 kcal/mol

reactant: C=CN(C)C.CSCC=O
product: C=C(C(O)CSC)N(C)C
reaction energy: -13 kcal/mol
barrier: 87 kcal/mol

reactant: C=CN(C)C.CSCC=O
product: CSCC(=O)CCN(C)C
reaction energy: -26 kcal/mol
barrier: 88 kcal/mol